Lowest calculated barriers found (gas phase, no zero-point energy; reactants and products apart; closed-shell steps only)

reaction, barrier, reaction energy (kcal/mol)
CN/C=C(\C)C(O)(F)S >> CN/C=C(\C)C(O)=S.F  30 ± 1  -5 ± 1
CN/C=C(\C)C(O)(F)S >> CN/C=C(\C)C(=O)S.F  31 ± 1  -5 ± 1
CN/C=C(\C)C(O)(F)S >> CN/C=C(\C)C(=O)F.S  32 ± 1  -7 ± 1
CN/C=C(\C)C(O)(F)S >> C/[NH+]=C/[C@H](C)[C@@](O)(F)[S-]  39 ± 1  7 ± 1
CN/C=C(\C)C(O)(F)S >> CN/C=C(\C)C(F)=S.O  43 ± 1  3 ± 1
CN/C=C(\C)C(O)(F)S >> CN[C@H](F)[C@@H](C)C(=O)S  55 ± 1  -14 ± 1
CC1=CCSCC1(C)C >> C=CC1(C)SCC1(C)C  64 ± 2  17 ± 1
CC1=CCSCC1(C)C >> CS/C=C\C(C)=C(C)C  107 ± 1  20 ± 1
Cl[C@H]1N[C@@H]2CO[C@H]12 >> C1=N[C@@H]2CO[C@H]12.Cl  33 ± 1  19 ± 1
Cl[C@H]1N[C@@H]2CO[C@H]12 >> C1=COC1.N=CCl  64 ± 2  15 ± 1
Cl[C@H]1N[C@@H]2CO[C@H]12 >> C=O.ClC1C=CN1  66 ± 2  16 ± 1
Cl[C@H]1N[C@@H]2CO[C@H]12 >> OC[C@H]1N=C[C@@H]1Cl  67 ± 1  -14 ± 1
Cl[C@H]1N[C@@H]2CO[C@H]12 >> OCC1C=C(Cl)N1  76 ± 1  -8 ± 1
O=c1ocns1.SSCC1CC1 >> O=C1OC(SSCC2CC2)NS1  38 ± 1  -9 ± 1
O=c1ocns1.SSCC1CC1 >> O=C(S/N=C\O)SSCC1CC1  42 ± 1  -3 ± 1
O=c1ocns1.SSCC1CC1 >> OC1(SSCC2CC2)OC=NS1  43 ± 1  3 ± 1
O=c1ocns1.SSCC1CC1 >> O=C1CC(CSS)CS/N=C\O1  72 ± 1  -15 ± 1
FC1=CC=CCO1 >> C=C/C=C\C(=O)F  19 ± 1  -14 ± 1
FC1=CC=CCO1 >> FC1C=CC=CO1  49 ± 1  -6 ± 1
FC1=CC=CCO1 >> F[C@]12C[C@H]1C=CO2  58 ± 1  14 ± 1
FC1=CC=CCO1 >> F[C@]12C=CC[C@H]1O2  76 ± 1  10 ± 1
O=C=CC=O.O=C=NC(F)=S >> O=C/C=C1/OC(=O)N=C(F)S1  8 ± 1  -17 ± 1
O=C=CC=O.O=C=NC(F)=S >> O=C=CC(=O)NC(F)=S.[C-]#[O+]  38 ± 1  -17 ± 1
CN1CPC(=C=O)C1 >> C[NH+]1CP=C([C-]=O)C1  45 ± 1  35 ± 1
CN1CPC(=C=O)C1 >> CN1CC2C(=O)P2C1  53 ± 1  9 ± 1
CN1CPC(=C=O)C1 >> C=[N+]1CP/C(=C\[O-])C1  53 ± 1  36 ± 1
CN1CPC(=C=O)C1 >> CN1CP=C(C=O)C1  54 ± 1  -3 ± 1
CN1CPC(=C=O)C1 >> C=NCC(=P)C(C)=O  87 ± 2  8 ± 1
C=C/N=C1/CCC2=NC21 >> C=C=NC1=CC(=N)CC1  60 ± 1  -41 ± 1
C=C/N=C1/CCC2=NC21 >> C=C=N[C@]12CC[C@]13N[C@@H]32  62 ± 1  41 ± 1
O=C=C=C1OCOC1O >> C=O.O=C=CC(=O)C=O  30 ± 1  -2 ± 1
O=C=C=C1OCOC1O >> O=C=C=C(C=O)OCO  49 ± 1  4 ± 1
O=C=C=C1OCOC1O >> O=CC#COCOC=O  57 ± 1  15 ± 1
O=C=C=C1OCOC1O >> OC1=C=C2OCOC2O1  61 ± 1  31 ± 1
O=C=C=C1OCOC1O >> O=CC#CC(O)OC=O  78 ± 1  0 ± 1
NC[O+]([BH2-]C(N)=C(Cl)Cl)C(N)O >> N=CO.NCO[BH2-]C(=[NH2+])C(Cl)Cl  25 ± 1  -1 ± 1
NC[O+]([BH2-]C(N)=C(Cl)Cl)C(N)O >> NC[O+]1[BH2-][C@](N)(C(Cl)Cl)N[C@H]1O  40 ± 1  -9 ± 1
C=C(C)C.NCC(N)=C=S >> CC1(C)CC1([S-])C(=[NH2+])CN  14 ± 1  -13 ± 1
C=C(C)C.NCC(N)=C=S >> CC1(C)CC([S-])=C(CN)[NH2+]1  19 ± 1  -25 ± 1
C=C(C)C.NCC(N)=C=S >> C=C(C)CC(N)(C=S)CN  40 ± 1  -25 ± 1
C=C(C)C.NCC(N)=C=S >> CC(C)(C)NC(=C=S)CN  55 ± 1  -19 ± 1
C=C(C)NC=N.C[SiH2]CC=S >> C[SiH2]/C=C\SCC(C)NC=N  35 ± 1  -18 ± 1